Computed barriers for different R in [R]C=CCCl with hydrogen bromide (addition) (electronic energies, gas phase; relative to separate molecules; lowest routes found)

R = phenoxy: Br.ClC/C=C/Oc1ccccc1 → ClCCC(Br)Oc1ccccc1

barrier, kcal/mol
Br.ClC/C=C/Oc1ccccc1 → ClCCC(Br)Oc1ccccc1: 21.0 ± 0.8
Br.ClC/C=C/c1ccco1 → ClCCC(Br)c1ccco1: 25.5 ± 0.8
Br.CC(C)(C)/C=C/CCl → CC(C)(C)C(Br)CCCl: 28.9 ± 0.7
Br.Fc1ccc(/C=C/CCl)cc1 → Fc1ccc(C(Br)CCCl)cc1: 30.9 ± 0.9
Br.FC(F)(F)O/C=C/CCl → FC(F)(F)OC(Br)CCCl: 31.0 ± 0.7
Br.C/C=C/CCl → CC(Br)CCCl: 31.8 ± 0.4
Br.OB(O)/C=C/CCl → OB(O)C(Br)CCCl: 33.4 ± 0.6
Br.O=C(O)C/C=C/CCl → O=C(O)CC(Br)CCCl: 33.4 ± 0.6
Br.ClC/C=C/C1CO1 → ClCC[C@H](Br)[C@H]1CO1: 36.0 ± 0.6
Br.OCC/C=C/CCl → OCCC(Br)CCCl: 36.6 ± 0.6
Br.C=CCCl → ClCCCBr: 38.1 ± 0.3
Br.FC(F)/C=C/CCl → FC(F)C(Br)CCCl: 40.9 ± 0.6
Br.N#C/C=C/CCl → N#CC(Br)CCCl: 43.7 ± 2.1